Ring closure (ring of 4): 15 computed examples (electronic energies, gas phase)

(barrier; kcal/mol)
- C=CC(=C)c1ccco1 → C1=C(c2ccco2)CC1: 42.4 ± 0.4
- C=C(Cl)/C=C/[Si](C)(C)C → C[Si](C)(C)C1C=C(Cl)C1: 44.5 ± 0.6
- C=C/C(=C/C)CCO → CC1CC=C1CCO: 45.4 ± 0.3
- C=CC/C=C/C(=C)Br → C=CCC1C=C(Br)C1: 43.9 ± 0.6
- C=CC=C → C1=CCC1: 46.9 ± 0.7
- C=CC(=C)CO → OCC1=CCC1: 45.3 ± 0.3
- C=C/C=C\C(=C)O → C=C(O)C1C=CC1: 49.5 ± 0.4
- C=C/C(Cl)=C\N=C → C=CC1(Cl)C=NC1: 40.5 ± 0.5
- C=C(/C=C/Cc1ccccc1)OC → COC1=CC(Cc2ccccc2)C1: 46.5 ± 0.5
- C=C(/C=C/F)CN → NCC1=CC(F)C1: 40.7 ± 0.5
- C=C/C=C/C(C)C → CC(C)C1C=CC1: 45.7 ± 0.3
- C=C/C=C\NC(C)=O → CC(=O)NC1C=CC1: 54.6 ± 0.6
- C=CC(=C)C(=O)OC → COC(=O)C1=CCC1: 42.2 ± 0.3
- C=CC(=C)N(C)C → CN(C)C1=CCC1: 41.8 ± 0.5
- C=CC(=C)OC → COC1=CCC1: 46.0 ± 0.4